Computed reactions, easiest found (electronic energies, gas phase; products apart; ±0.5 kcal/mol)

reaction, barrier, reaction energy (kcal/mol)
NC1(O)COCS1 >> NC(=O)COCS  25.0  -9.3
NC1(O)COCS1 >> N=C(O)COCS  36.0  2.7
NC1(O)COCS1 >> N.O=C1COCS1  42.6  2.0
NC1(O)COCS1 >> N/C(O)=C/OCS  52.2  16.9
NC1(O)COCS1 >> N=C1COCS1.O  53.3  10.8
NC1(O)COCS1 >> NC1=COCS1.O  58.0  17.8
CC(C)C1=COC1(CO)CF >> CC(C)/C(C=O)=C(\CO)CF  30.0  -14.5
CC(C)C1=COC1(CO)CF >> CC(C)/C(C=O)=C(/CO)CF  32.0  -16.3
CC(C)C1=COC1(CO)CF >> C=O.CC(C)C1=C(CF)OC1  54.5  25.4
CC(C)C1=COC1(CO)CF >> CC(C)[C@H]1[C@@H]2OC[C@@]1(CF)O2  61.8  -2.6
CC(C)C1=COC1(CO)CF >> C#CC(C)C.O=C(CO)CF  75.9  14.8